Lowest calculated barriers found (electronic energies, gas phase; reactants and products apart; machine-learned potential)

reaction, barrier, reaction energy (kJ/mol)
C=NNC=C=O >> [O-]C1=C[NH+]=NC1  57 ± 2  -78 ± 2
C=NNC=C=O >> C=NC(=O)C=N  166 ± 2  -138 ± 2
C=NNC=C=O >> O=C1CN2NC12  169 ± 2  32 ± 2
C=NNC=C=O >> O=C1C2CN1N2  221 ± 2  109 ± 2
C=NC#C[C@]12NC[C@H]1[C@@H]2C >> C=CC1CNC1=C=CN=C  164 ± 3  -45 ± 3
C=NC#C[C@]12NC[C@H]1[C@@H]2C >> C=NC=C=C1NC=CC1C  228 ± 3  -154 ± 3
C=NC#C[C@]12NC[C@H]1[C@@H]2C >> C=NC=C=C1NC/C1=C/C  312 ± 3  -55 ± 3
C=NC#C[C@]12NC[C@H]1[C@@H]2C >> CN=C=C1[C@@]23CN[C@@]12[C@H]3C  350 ± 3  114 ± 3
CCNC=N.OC(F)[SiH3] >> CCNCN[SiH2]C(O)F  140 ± 3  -137 ± 3
CCNC=N.OC(F)[SiH3] >> CCN(C=N)[SiH2]C(O)F.[H][H]  210 ± 3  -39 ± 3
N#CC1=C2C=NCC2(C=O)S1 >> N#CC(=S)C1=C(C=O)CN=C1  64 ± 3  -71 ± 3
N#CC1=C2C=NCC2(C=O)S1 >> C=N/C=C1C(C#N)=[S+]C/1=C/[O-]  163 ± 3  106 ± 3
N#CC1=C2C=NCC2(C=O)S1 >> N#CC(=S)C1=CN2CC12C=O  192 ± 3  137 ± 3
CC1(C(=O)C#CCl)NCNO1 >> C/C(NCN=O)=C(/O)C#CCl  162 ± 3  86 ± 3
CC1(C(=O)C#CCl)NCNO1 >> CC1=NCNO1.O=C=C=CCl  188 ± 3  14 ± 3
CC1(C(=O)C#CCl)NCNO1 >> C=C1NCNO1.O=C=C=CCl  237 ± 3  82 ± 3
CC1(C(=O)C#CCl)NCNO1 >> C=NOC(C)(N)C(=O)C#CCl  279 ± 3  10 ± 3
B[C@H](C=N)[C@@H](F)Cl >> BCl.N=C/C=C/F  63 ± 2  -20 ± 2
B[C@H](C=N)[C@@H](F)Cl >> BF.N=C/C=C\Cl  71 ± 2  -87 ± 2
B[C@H](C=N)[C@@H](F)Cl >> [BH3-][C@H](C#[NH+])[C@@H](F)Cl  133 ± 2  116 ± 2
B[C@H](C=N)[C@@H](F)Cl >> B/C(=C\N)C(F)Cl  174 ± 2  -52 ± 2
B[C@H](C=N)[C@@H](F)Cl >> B/C(C=N)=C/F.Cl  213 ± 2  44 ± 2
B[C@H](C=N)[C@@H](F)Cl >> N=CBCC(F)Cl  221 ± 2  -27 ± 2
ON1C=CC1.SCC1=CS1 >> SC[C@H]1S[C@@H]1ON1C=CC1  148 ± 3  -211 ± 3
CCN(S)C#N.COB1CC1Cl >> CCN(S)C#[N+][B-]1(OC)CC1Cl  -5 ± 4  -69 ± 4
C=C(C)C(N)(CC)SC >> C=C(C)C(=N)CC.CS  186 ± 3  62 ± 3
C=C(C)C(N)(CC)SC >> C=C(C)C([NH3+])([CH-]C)SC  328 ± 3  323 ± 3
C=C(C)C(N)(CC)SC >> CCC1(SC)NC1(C)C  328 ± 3  37 ± 3
C=C(C)C(N)(CC)SC >> C=C(C)C(=N)SC.CC  423 ± 3  52 ± 3
C=C1CP2CN12.O=C(Cl)/N=N/Br >> O=C(Cl)N1N(Br)CC2=NCP1C2  50 ± 4  -175 ± 4
C=C1CP2CN12.O=C(Cl)/N=N/Br >> ClC1=NN(Br)CC2(CP3CN32)O1  106 ± 4  -96 ± 4
C=C1CP2CN12.O=C(Cl)/N=N/Br >> ClC1=NN(Br)C2(CO1)CP1CN12  133 ± 4  -84 ± 4
C=C1CP2CN12.O=C(Cl)/N=N/Br >> O=C(Cl)NN(Br)CC1=CP2CN12  133 ± 4  -93 ± 4
CC1CN=NS1.O=C1COPO1 >> C[C@H]1C=NN([C@@]2(O)COPO2)S1  181 ± 4  -1 ± 4
CC1CN=NS1.O=C1COPO1 >> C=CC.N#N.O=C1COP(S)O1  187 ± 4  -223 ± 4
CC/C=C(\C#N)CNC >> C=C(C#N)CCC.C=N  216 ± 3  74 ± 3
CC/C=C(\C#N)CNC >> CC[C@H]1CNC[C@@H]1C#N  383 ± 3  -59 ± 3